Computed reactions, easiest found (gas phase, no zero-point energy; products apart; from a machine-learned potential, ±2 kJ/mol)

reactant: B[C@H](O)C[C@@H](C)F
product: BCC(F)CCO
barrier: 204 kJ/mol
reaction energy: -1 kJ/mol

reactant: B[C@H](O)C[C@@H](C)F
product: BC(O)CC=C.F
barrier: 267 kJ/mol
reaction energy: +78 kJ/mol

reactant: B[C@H](O)C[C@@H](C)F
product: CC(F)/C=C/[BH2-][OH2+]
barrier: 280 kJ/mol
reaction energy: -13 kJ/mol

reactant: B[C@H](O)C[C@@H](C)F
product: B=CCC(C)F.O
barrier: 361 kJ/mol
reaction energy: +106 kJ/mol